Easiest reactions found, calculated (electronic energies, gas phase; relative to separate molecules; products apart, ions in contact; closed-shell steps only; machine-learned potential)

{
 "reactant": "CO[C@@H]1C(=O)N[C@H]1c1cccs1",
 "reactions_kcal_mol": [
  {
   "product": "CO/C=C/c1cccs1.N=C=O",
   "barrier": 44.5,
   "reaction_energy": 4.7,
   "error": 0.8,
   "type": "retro-[2+2] cycloaddition"
  },
  {
   "product": "CO/C=C([O-])\\[NH+]=C/c1cccs1",
   "barrier": 53.4,
   "reaction_energy": 41.1,
   "error": 2.2,
   "type": "ring opening"
  },
  {
   "product": "COC=C=O.N=Cc1cccs1",
   "barrier": 60.3,
   "reaction_energy": 45.2,
   "error": 0.9,
   "type": "retro-[2+2] cycloaddition"
  },
  {
   "product": "COC(=C=O)C(N)c1cccs1",
   "barrier": 82.6,
   "reaction_energy": 25.5,
   "error": 0.9
  },
  {
   "product": "CO[C@H]1[C@H](c2cccs2)N1C=O",
   "barrier": 96.7,
   "reaction_energy": 19.2,
   "error": 2.2
  }
 ]
}

{
 "reactant": "C=CC(Cl)N(CNO)N=C",
 "reactions_kcal_mol": [
  {
   "product": "C=CC(Cl)N(CN[O-])[NH+]=C",
   "barrier": 55.1,
   "reaction_energy": 47.2,
   "error": 2.2,
   "type": "[1,5] hydrogen shift"
  },
  {
   "product": "C/C=C/Cl.C=N/N=C\\NO",
   "barrier": 55.8,
   "reaction_energy": 6.9,
   "error": 0.8
  },
  {
   "product": "C=NN1CNOCCC1Cl",
   "barrier": 59.2,
   "reaction_energy": -10.5,
   "error": 0.7
  },
  {
   "product": "C=CC(Cl)N(C=N)N=C.O",
   "barrier": 60.6,
   "reaction_energy": -30.2,
   "error": 0.7,
   "type": "loss of water"
  },
  {
   "product": "C=CC(Cl)NN=C.C=NO",
   "barrier": 62.6,
   "reaction_energy": 9.1,
   "error": 0.7
  },
  {
   "product": "C#N.C=CC(Cl)NCNO",
   "barrier": 65.5,
   "reaction_energy": -12.8,
   "error": 0.7,
   "type": "loss of hydrogen cyanide"
  },
  {
   "product": "C=CC(Cl)N(C[NH2+][O-])N=C",
   "barrier": 109.9,
   "reaction_energy": 21.1,
   "error": 0.8,
   "type": "[1,2] hydrogen shift"
  }
 ]
}

{
 "reactant": "C=CCC.O=CCB(O)S",
 "reactions_kcal_mol": [
  {
   "product": "C/C=C/CC(O)CB(O)S",
   "barrier": 32.3,
   "reaction_energy": -18.1,
   "error": 0.7,
   "type": "addition"
  },
  {
   "product": "CCCCO/C=C\\B(O)S",
   "barrier": 38.0,
   "reaction_energy": -12.9,
   "error": 0.7,
   "type": "addition"
  },
  {
   "product": "CCC(C)O/C=C\\B(O)S",
   "barrier": 38.9,
   "reaction_energy": -15.9,
   "error": 0.7,
   "type": "addition"
  },
  {
   "product": "CCCCO/C=C/B(O)S",
   "barrier": 39.2,
   "reaction_energy": -12.5,
   "error": 0.7,
   "type": "addition"
  },
  {
   "product": "C/C=C/COCCB(O)S",
   "barrier": 45.4,
   "reaction_energy": -7.1,
   "error": 0.7,
   "type": "addition"
  },
  {
   "product": "CCC(C)OB(S)CC=O",
   "barrier": 46.2,
   "reaction_energy": -18.2,
   "error": 0.7,
   "type": "addition"
  },
  {
   "product": "CC[C@@H]1CO[C@H]1CB(O)S",
   "barrier": 62.4,
   "reaction_energy": -9.1,
   "error": 0.7,
   "type": "[2+2] cycloaddition"
  }
 ]
}

{
 "reactant": "CO/C(Cl)=N\\C=N",
 "reactions_kcal_mol": [
  {
   "product": "CN/C=N\\C(=O)Cl",
   "barrier": 59.2,
   "reaction_energy": -29.4,
   "error": 0.5,
   "type": "[1,5] shift of a group"
  },
  {
   "product": "C.N=C=NC(=O)Cl",
   "barrier": 67.1,
   "reaction_energy": -8.9,
   "error": 0.5,
   "type": "loss of methane"
  },
  {
   "product": "C=O.N=C/N=C/Cl",
   "barrier": 93.2,
   "reaction_energy": 18.6,
   "error": 2.1,
   "type": "loss of formaldehyde"
  }
 ]
}

{
 "reactant": "N#C[C@@H]1C(=O)N[C@@H]1C(F)(F)F",
 "reactions_kcal_mol": [
  {
   "product": "N#CC=C=O.N=CC(F)(F)F",
   "barrier": 52.9,
   "reaction_energy": 34.2,
   "error": 0.8,
   "type": "retro-[2+2] cycloaddition"
  },
  {
   "product": "N#C/C=C\\C(F)(F)F.N=C=O",
   "barrier": 53.8,
   "reaction_energy": 8.7,
   "error": 0.8,
   "type": "retro-[2+2] cycloaddition"
  },
  {
   "product": "N#C[C@@H]1C(O)=N[C@@H]1C(F)(F)F",
   "barrier": 65.9,
   "reaction_energy": 15.0,
   "error": 0.8,
   "type": "[1,3] hydrogen shift"
  },
  {
   "product": "N#CC(=C=O)C(N)C(F)(F)F",
   "barrier": 75.9,
   "reaction_energy": 11.0,
   "error": 0.8
  },
  {
   "product": "N#CC1=C(O)NC1C(F)(F)F",
   "barrier": 82.0,
   "reaction_energy": 20.5,
   "error": 0.8,
   "type": "[1,3] hydrogen shift"
  },
  {
   "product": "N#CCC(N=C=O)C(F)(F)F",
   "barrier": 98.1,
   "reaction_energy": -10.2,
   "error": 0.8
  }
 ]
}

{
 "reactant": "FCC1=C(F)ONC1Br",
 "reactions_kcal_mol": [
  {
   "product": "Br.FCc1cnoc1F",
   "barrier": 11.7,
   "reaction_energy": -6.6,
   "error": 0.7,
   "type": "loss of hydrogen bromide"
  },
  {
   "product": "O=C(F)[C@@]1(CF)N[C@H]1Br",
   "barrier": 29.2,
   "reaction_energy": -34.6,
   "error": 2.1,
   "type": "[1,3] shift of a group"
  }
 ]
}

{
 "reactant": "BrC1=C2CONCC1C2",
 "reactions_kcal_mol": [
  {
   "product": "C=C1CONCC=C1Br",
   "barrier": 28.4,
   "reaction_energy": -31.2,
   "error": 0.7,
   "type": "ring opening"
  },
  {
   "product": "N=CC1CC(CO)=C1Br",
   "barrier": 62.1,
   "reaction_energy": -53.4,
   "error": 0.6
  }
 ]
}

{
 "reactant": "BrN1CC1.O=C(O)C12[CH-][S+]1O2",
 "reactions_kcal_mol": [
  {
   "product": "O=C(O)C1=[O+]SC1N1CC1.[Br-]",
   "barrier": 28.7,
   "reaction_energy": 14.8,
   "error": 2.2
  }
 ]
}